Calculated reactions, lowest barriers found (gas phase, electronic energies; reactants and products apart; closed-shell steps only; ±3 kJ/mol)

# CCC(=O)N(CC)CO
* C=O.CC/N=C(\O)CC, Ea = 220 kJ/mol; ΔE 141 kJ/mol
* C=O.CCNC(=O)CC, Ea = 226 kJ/mol; ΔE 78 kJ/mol
* C/C=C(/O)N(CC)CO, Ea = 277 kJ/mol; ΔE 111 kJ/mol
* C=C.CC/C(O)=N/CO, Ea = 297 kJ/mol; ΔE 146 kJ/mol
* C/C=C(\[O-])[NH+](CC)CO, Ea = 304 kJ/mol; ΔE 159 kJ/mol

# ON[C@H]1C[C@H]2C[C@H]2O1
* O/N=C\C[C@H]1C[C@H]1O, Ea = 230 kJ/mol; ΔE -13 kJ/mol
* N=C1C[C@H]2C[C@H]2O1.O, Ea = 263 kJ/mol; ΔE -153 kJ/mol

# CC1C(=O)CN(N)/C1=N\C#N
* CC1C(=O)C=N/C1=N\C#N.N, Ea = 265 kJ/mol; ΔE 9 kJ/mol
* C/C=C1/N=C=NC(=O)CN1N, Ea = 346 kJ/mol; ΔE 161 kJ/mol

# C=CCNC(=O)Nc1cccs1
* C=CCN/C(O)=N\c1cccs1, Ea = 180 kJ/mol; ΔE 53 kJ/mol
* C=CC[NH2+]/C([O-])=N/c1cccs1, Ea = 190 kJ/mol; ΔE 110 kJ/mol
* C=CCN=C=O.Nc1cccs1, Ea = 221 kJ/mol; ΔE 101 kJ/mol
* C=CCOC(=N)Nc1cccs1, Ea = 236 kJ/mol; ΔE 87 kJ/mol
* CC1CN=C(Nc2cccs2)O1, Ea = 303 kJ/mol; ΔE 7 kJ/mol
* OC1(Nc2cccs2)CC=CN1, Ea = 304 kJ/mol; ΔE 47 kJ/mol
* O=C1NCCCN1c1cccs1, Ea = 367 kJ/mol; ΔE -66 kJ/mol
* C=CC=N.O[C]Nc1cccs1, Ea = 382 kJ/mol; ΔE 292 kJ/mol

# C1=NC2=C(CS2)O1.CC1=CC12CS2
* CC1=C2CSc3ncoc3CSC12, Ea = 137 kJ/mol; ΔE -310 kJ/mol

# C=C(C)NC(O)C(C)(C)C
* CC(C)(C)C=O.CC(C)=N, Ea = 177 kJ/mol; ΔE 41 kJ/mol
* C=C(C)/N=C/C(C)(C)C.O, Ea = 247 kJ/mol; ΔE 56 kJ/mol
* C=C(C)/N=C\C(C)(C)C.O, Ea = 256 kJ/mol; ΔE 81 kJ/mol
* CC(C)=NC(O)C(C)(C)C, Ea = 270 kJ/mol; ΔE -5 kJ/mol
* C=C([CH2-])[NH2+]C(O)C(C)(C)C, Ea = 329 kJ/mol; ΔE 234 kJ/mol
* C=C(C)NC=O.CC(C)C, Ea = 350 kJ/mol; ΔE 17 kJ/mol
* C.C#CNC(O)C(C)(C)C, Ea = 519 kJ/mol; ΔE 173 kJ/mol

# Cc1ccc(NC(=O)NO)cc1
* CC1=CC/C(=N/C(=O)NO)C=C1, Ea = 328 kJ/mol; ΔE 115 kJ/mol
* CC1=CC/C(=N\C(=O)NO)C=C1, Ea = 332 kJ/mol; ΔE 109 kJ/mol

# C=C[C@H]1O[C@@]1(F)OC
* C=CC(F)C(=O)OC, Ea = 191 kJ/mol; ΔE -118 kJ/mol
* C=C=CC(O)(F)OC, Ea = 242 kJ/mol; ΔE -19 kJ/mol
* C=CC(OC)C(=O)F, Ea = 264 kJ/mol; ΔE -94 kJ/mol